Addition, calculated barrier (electronic energies, gas phase; relative to separate molecules; closed-shell steps only; machine-learned potential)

barrier in kJ/mol
CSCC(=O)S.O=C=C=CN1NO1 → CSCC(=S)OC(C=C=O)N1NO1: 44 ± 4
C=NC1C=C1O.COC1=CCS1 → C=N[C@@H]1C(=O)[C@@H]1[C@]1(OC)CCS1: 66 ± 4
C/N=C1\CS1.CN(C)C(N)=O → CN(C)C(=N)ON(C)C1CS1: 291 ± 3
CC(=O)C#CCl.CC(C)(P)CN → CC(=O)/C(=C\Cl)PC(C)(C)CN: 163 ± 9
N=C1CC(=O)N1.O=C1CC=C=N1 → O=C1C=C(NC2(O)CC=C=N2)N1: 183 ± 9
C/C=C/C(=N)S.CC1(N)C=CC1 → CC[C@@H](C(=N)S)[C@H]1C=C[C@]1(C)N: 176 ± 4
CC1=CC1SN.N#C/C=N\C=O → CC1=C(SN)C1/N=C/C=N\C=O: 129 ± 4
C/C(C=S)=C/N.C=C(CO)CP → C[C@@](C=N)(C=S)[C@@](C)(CO)CP: 160 ± 4
CN(S)C(=O)Br.OC1=CC(Cl)O1 → CN(S)[C@@H](Br)O[C@]1(O)C=C(Cl)O1: 234 ± 4
CC1CC(=S)P1.OC1=NN1 → C[C@@H]1C[C@](S)(N2NC2=O)P1: 42 ± 3
N/C=C(\Cl)Br.NC(=O)C1NO1 → N=C(O[C@@H](N)[C@H](Cl)Br)[C@@H]1NO1: 126 ± 3
CC(P)Br.CC1N=C1CBr → C[C@@H]1[C@H](CBr)N1P[C@@H](C)Br: 195 ± 3
CC1=NC1N=O.O=C(S)CCS → CC1=NC/1=N/OC(O)(S)CCS: 208 ± 4
CCCPOC.O=C=C1CNN1 → CCCP(OC)C1(C=O)CNN1: 88 ± 4
C=CC1N=C1C.CCC(=N)NO → CC/C(=N/O)NCCC1N=C1C: 149 ± 4
CC#CNC#N.O=C=C1CCS1 → CC(=C=NC#N)C(=O)C1CCS1: 79 ± 4
C=C(CF)SN.CC1C=C(S)C1 → C[C@@H]1CC(=S)[C@H]1C[C@@H](CF)SN: 92 ± 4
C/N=C(\P)CN.C=C(Cl)CO → CN(/C(P)=C\N)C(C)(Cl)CO: 167 ± 3
N/C=C(\Cl)Br.NC(=O)C1NO1 → N=C[C@@](Cl)(Br)[C@@](N)(O)[C@H]1NO1: 169 ± 3
N/C=C(\Cl)Br.NC(=O)C1NO1 → N=C(O[C@@](Cl)(Br)CN)[C@H]1NO1: 231 ± 3
N#C/C(N)=C\Br.O=C1SOC([O-])=C=[S+]1 → N#CC(=[NH2+])C(Br)C1=C([O-])OSC(=O)S1: -2 ± 4
CC(S)OCCl.N#C/N=N/S → CC(OCCl)SN(S)N=C=N: 186 ± 3
C=C(N)OC=N.OC1CNCO1 → C[C@@](N)(OC=N)N1CO[C@@H](O)C1: 232 ± 4
C=CC(N)(N)N.N=c1ocno1 → NC(N)(N)CC/N=c1\ocno1: 261 ± 4
CC1=CC1SN.N#C/C=N\C=O → CC1(/N=C/C=N\C=O)C=C1SN: 148 ± 4